[R]C(O)(O)CC(N)=O (loss of water): computed barriers for 5 substituents R (electronic energies, gas phase; products apart; lowest routes found; from a machine-learned potential, ±0.7 kcal/mol)

R = propargyl: C#CCC(O)(O)CC(N)=O → C#CCC(=O)CC(N)=O.O

barrier relative to R = H, reaction energy (kcal/mol)
R = 4-cyanophenyl, -0.9, 11.2
R = H, 0.0, 13.8
R = isopropenyl, -0.2, 8.8
R = propargyl, 0.9, 13.7
R = carboxy, -1.6, 14.2
(R = H: 43.9 kcal/mol)